[1,3] hydrogen shift, calculated (gas phase, no zero-point energy; closed-shell steps only; machine-learned potential, ±0.6 kcal/mol)

(barrier, reaction energy; kcal/mol)
O=C(F)CC1=CC(F)NCN1 → O/C(F)=C/C1=CC(F)NCN1: 78.7, 23.1
C=CCc1cc(C(C)=O)n[nH]1 → C=CCc1cc(C(=C)O)n[nH]1: 70.9, 10.2
C=C(O)CCC(=O)Br → CC(=O)CCC(=O)Br: 57.7, -12.2
CC1CCC=C1N → CC1CCCC1=N: 71.0, -2.5
CC(C)c1cc(N)[nH]n1 → CC(C)c1cc([NH3+])n[n-]1: 56.9, 40.6
CN(C)/C=N/O → CN(C)CN=O: 80.0, 21.8